[1,3] hydrogen shift: 25 computed examples (electronic energies, gas phase; closed-shell steps only)

barrier in eV
CC1=C(C(=N)S)SC1C>>CC1=C(C(N)=S)SC1C  1.14 ± 0.03
CC1=C=C(N)C[C@H](C)[C@H]1Br>>CC1=CC(=N)C[C@H](C)[C@H]1Br  1.23 ± 0.03
C[C@H](S)[C@](C)(O)/N=C/O>>C[C@H](S)[C@](C)(O)NC=O  1.65 ± 0.03
CCC(C)SC(N)=S>>CCC(C)SC(=N)S  1.73 ± 0.02
O=C1C[C@H](S)NS[C@@]1(Cl)Br>>O=C1C[C@H]([S-])[NH2+]S[C@@]1(Cl)Br  1.74 ± 0.03
C=C(N)NCCl>>C/C(N)=N/CCl  2.30 ± 0.02
O=NC1C=NCC1>>O/N=C1\C=NCC1  2.47 ± 0.02
CB1N=C(C)CC1=O>>C=C1CC(=O)B(C)N1  2.56 ± 0.03
CO/C(N)=C1\CCNC1>>COC(=N)C1CCNC1  2.59 ± 0.03
CC(=S)C#CC(N)CBr>>C=C(S)C#CC(N)CBr  2.66 ± 0.03
CCC(C)C(N)=S>>CC/C(C)=C(/N)S  2.70 ± 0.02
CC(=O)OCCS(C)(=O)=O>>CC(=O)OCC=S(C)(=O)O  2.75 ± 0.03
C=CC([SiH3])OCNO>>C=CC([SiH2-])[OH+]CNO  2.83 ± 0.02
[BH3-][O+]=S(=O)(Cl)CP(C)C>>[BH3-][O+]=S(O)(Cl)=CP(C)C  2.94 ± 0.03
CC(=O)CCCOC(C)=O>>C=C(O)CCCOC(C)=O  3.05 ± 0.02
CC(=O)P(C)C(N)=O>>C=C(O)P(C)C(N)=O  3.17 ± 0.02
CC(=O)OCC[Si](C)(C)C>>C=C(O)OCC[Si](C)(C)C  3.19 ± 0.03
CC(=O)OCCC1CC1>>C=C(O)OCCC1CC1  3.19 ± 0.02
CC(=O)OCC[SiH3]>>C=C(O)OCC[SiH3]  3.20 ± 0.02
CCC(=O)[C@H](C)[C@H](C)CC>>C/C=C(\O)[C@H](C)[C@H](C)CC  3.20 ± 0.02
CC(=O)OCCO>>C=C(O)OCCO  3.22 ± 0.01
C=C(C)CCOC(C)=O>>C=C(C)CCOC(=C)O  3.24 ± 0.02
CC(=O)OCCC(N)=O>>C=C(O)OCCC(N)=O  3.26 ± 0.03
O=C1C[C@H](S)NS[C@@]1(Cl)Br>>OC1=C[C@H](S)NS[C@@]1(Cl)Br  3.31 ± 0.03
C/C(F)=C1/CC=N1>>CC(F)C1=CC=N1  3.74 ± 0.02